Lowest calculated barriers found (gas phase, electronic energies; products apart)

# CP1OCCC1(O)C=S

| product | barrier (kJ/mol) | reaction energy (kJ/mol) |
|---|---|---|
| CP1OCCC(=O)C1S | 42 ± 3 | -62 ± 3 |
| C=POCC/C(O)=C/S | 143 ± 3 | +63 ± 3 |
| C=PC(O)(C=S)CCO | 258 ± 3 | +142 ± 3 |
| CP1(O)=C(C=S)CCO1 | 264 ± 9 | -120 ± 3 |
| CP1OCC=C1C=S.O | 300 ± 3 | +39 ± 3 |
| CP1OCCC1=C=S.O | 313 ± 3 | +50 ± 3 |

# C=C(C)O/C=C(/C)CCN

| product | barrier (kJ/mol) | reaction energy (kJ/mol) |
|---|---|---|
| C/C(=C\CN)C1OC1(C)C | 213 ± 3 | +11 ± 3 |
| C#CC.CC(C=O)CCN | 256 ± 3 | +99 ± 3 |
| C=C(C)C(C)(C=O)CCN | 326 ± 3 | -43 ± 3 |

# CCO[C@@H]1C[C@H]1[C@](N)(Cl)CC

| product | barrier (kJ/mol) | reaction energy (kJ/mol) |
|---|---|---|
| CCO[C@@H]1C[C@H]1C(=N)CC.Cl | 74 ± 3 | +64 ± 3 |
| CCO[C@@H](Cl)[C@@H](C)C(=N)CC | 292 ± 3 | -60 ± 3 |
| CC.CCO[C@@H]1C[C@H]1C(=N)Cl | 451 ± 3 | +71 ± 3 |